Substituent effects on [R]CC(N)C#N, computed (gas phase, no zero-point energy; closed-shell steps only; lowest routes found; ±0.6 kcal/mol)

R = chloromethyl: N#CC(N)CCCl → N=CC(=N)CCCl

R,barrier / kcal/mol,reaction energy / kcal/mol
propynyl,74,+9
trifluoromethyl,75,+9
cyclopropyl,75,+10
chloromethyl,75,+11
methoxymethyl,76,+11
trifluoromethoxy,77,+13